Reactions found by calculation (gas phase, no zero-point energy; products apart; closed-shell steps only; machine-learned potential, ±0.8 kcal/mol)

reactant: COC([CH2:1]OS(=O)(=O)OC)=[O:2]
product: CO/C(=[CH:1]/OS(=O)(=O)OC)[OH:2]
bonds: broken C1-H3; formed O2-H3
barrier: 70.9 kcal/mol
reaction energy: 26.9 kcal/mol

reactant: COS(=O)(=O)O[CH2:1][C:2](=O)[O:3]C
product: COS(=O)(=O)O[CH:1]=[C:2]=O.C[OH:3]
bonds: broken C1-H4, C2-O3; formed O3-H4
barrier: 79.8 kcal/mol
reaction energy: 52.2 kcal/mol

reactant: COC(=O)CO[S:1](=O)(O[CH3:3])=[O:2]
product: COC(=O)CO[S:1]1(=O)([OH:2])O[CH2:3]1
bonds: broken C3-H4; formed S1-C3, O2-H4
barrier: 89.2 kcal/mol
reaction energy: 65.0 kcal/mol

reactant: COS(=O)(=O)OC[C:1](=[O:2])[O:3][CH3:4]
product: COS(=O)(=O)OC[C:1][OH:2].[O:3]=[CH2:4]
bonds: broken C1-O3, C4-H5; formed O2-H5
barrier: 107.9 kcal/mol
reaction energy: 85.0 kcal/mol

---

reactant: COS(=O)(=O)O[CH2:1]S(C)=[O:2]
product: COS(=O)(=O)O[CH-:1][S+](C)[OH:2]
bonds: broken C1-H3; formed O2-H3
barrier: 51.2 kcal/mol
reaction energy: 28.8 kcal/mol

reactant: COS(=O)(=O)OCS([CH3:1])=[O:2]
product: COS(=O)(=O)OC[S+]([CH2-:1])[OH:2]
bonds: broken C1-H3; formed O2-H3
barrier: 57.1 kcal/mol
reaction energy: 32.4 kcal/mol

reactant: CS(COS(=O)(=O)[O:1][CH3:2])=[O:3]
product: C[S+](COS(=O)([O-])=[O:1])[O:3][CH3:2]
bonds: broken O1-C2; formed C2-O3
barrier: 64.9 kcal/mol
reaction energy: 12.0 kcal/mol

reactant: CO[S:2](=O)(O[CH2:1]S(C)=O)=[O:3]
product: CO[S:2]1(=O)([OH:3])O[CH:1]1S(C)=O
bonds: broken C1-H4; formed C1-S2, O3-H4
barrier: 82.7 kcal/mol
reaction energy: 61.8 kcal/mol

reactant: CO[S:3](=O)([O:2][CH2:1][S:5]([CH3:6])=[O:7])=[O:4]
product: CO[S:3](=O)([OH:4])=[O:7].[CH2:1]=[O:2].[S:5]=[CH2:6]
bonds: broken C1-S5, O2-S3, S5-O7, C6-H8; formed S3-O7, O4-H8
barrier: 88.1 kcal/mol
reaction energy: 23.0 kcal/mol

reactant: CO[S:1](=O)(OCS(=O)[CH3:3])=[O:2]
product: CO[S:1]1(=O)([OH:2])OCS(=O)[CH2:3]1
bonds: broken C3-H4; formed S1-C3, O2-H4
barrier: 91.1 kcal/mol
reaction energy: 45.1 kcal/mol